Lowest calculated barriers found (gas phase, electronic energies; relative to separate molecules; products apart, ions in contact; closed-shell steps only; machine-learned potential)

Reactions of C=CS/C(CC)=C(/C)N
  CC[C@@]1(C(C)=N)S[C@@H]1C   barrier 40 ± 1 kcal/mol, ΔE -8 ± 1 kcal/mol
  C=C.CCC(=S)C(C)=N   barrier 58 ± 1 kcal/mol, ΔE 20 ± 1 kcal/mol

---

Reactions of CC(=S)N=S.CC[Si](C)(N)N
  CC[Si](N)(N)CS/N=C(/C)S   barrier 15 ± 2 kcal/mol, ΔE -43 ± 2 kcal/mol
  CC[Si](N)(N)CS/C(C)=N\S   barrier 25 ± 2 kcal/mol, ΔE -37 ± 2 kcal/mol

---

Reactions of C#CSCOCC=C
  C#CSC=O.C=CC   barrier 43 ± 1 kcal/mol, ΔE -1 ± 1 kcal/mol
  C=CCC1[C]SCO1   barrier 58 ± 1 kcal/mol, ΔE 2 ± 1 kcal/mol
  S=C=CC1CCOC1   barrier 66 ± 1 kcal/mol, ΔE -33 ± 1 kcal/mol
  C#CSCO.C=C=C   barrier 86 ± 1 kcal/mol, ΔE 26 ± 1 kcal/mol

---

Reactions of BrC1CN=N1.O=C1OC1(O)Br
  O[C@@]1(Br)O[C@]1(O)N1CC(Br)=N1   barrier 37 ± 1 kcal/mol, ΔE -16 ± 1 kcal/mol

---

Reactions of CCCN(O)CS
  CCC[NH+](O)C[S-]   barrier 31 ± 1 kcal/mol, ΔE 14 ± 1 kcal/mol
  CCC/N=C/S.O   barrier 61 ± 1 kcal/mol, ΔE -25 ± 1 kcal/mol
  CC/C=N/CS.O   barrier 62 ± 1 kcal/mol, ΔE -23 ± 1 kcal/mol

---

Reactions of C[C@@](O)(/C(O)=C/N)[C@H](O)S
  C[C@]1(O)[C@H](O)S[C@]1(O)CN   barrier 34 ± 1 kcal/mol, ΔE -3 ± 1 kcal/mol
  C/C(O)=C(\O)CN.O=CS   barrier 37 ± 1 kcal/mol, ΔE 16 ± 1 kcal/mol
  CC(O)(C=S)/C(O)=C/N.O   barrier 38 ± 1 kcal/mol, ΔE 14 ± 1 kcal/mol
  CC(O)(C=O)/C(O)=C/N.S   barrier 53 ± 1 kcal/mol, ΔE 12 ± 1 kcal/mol
  C=C(/C(O)=C/N)C(O)S.O   barrier 77 ± 1 kcal/mol, ΔE 18 ± 1 kcal/mol

---

Reactions of C[BH-](C)/[NH+]=C(\C)S
  CB(C)NC(C)S   barrier 24 ± 1 kcal/mol, ΔE -33 ± 1 kcal/mol
  C[B-](C)=NC(C)=[SH+].[H][H]   barrier 42 ± 1 kcal/mol, ΔE 1 ± 1 kcal/mol
  CBNC(C)(C)S   barrier 43 ± 1 kcal/mol, ΔE -25 ± 1 kcal/mol
  C[BH-](C)[NH2+]C(C)=S   barrier 55 ± 1 kcal/mol, ΔE 2 ± 1 kcal/mol
  CC#[N+][BH-](C)C.S   barrier 73 ± 1 kcal/mol, ΔE 16 ± 1 kcal/mol

---

Reactions of C=C1NN(C)C(O)=C1CC
  CCC1(/C(O)=N/C)CC1=N   barrier 57 ± 2 kcal/mol, ΔE 5 ± 1 kcal/mol
  C=N/C(O)=C(/CC)C(=C)N   barrier 70 ± 1 kcal/mol, ΔE -7 ± 1 kcal/mol
  C=C(/N=N/C)/C(=C/O)CC   barrier 87 ± 2 kcal/mol, ΔE 16 ± 1 kcal/mol

---

Reactions of CC1(Br)CC=CN1
  Br.Cc1ccc[nH]1   barrier 14 ± 1 kcal/mol, ΔE 1 ± 1 kcal/mol
  CC1=[NH+]C=CC1.[Br-]   barrier 15 ± 1 kcal/mol, ΔE 3 ± 1 kcal/mol
  CC1=CCC(Br)N1   barrier 47 ± 1 kcal/mol, ΔE -1 ± 1 kcal/mol
  BrCC1CC=CN1   barrier 56 ± 1 kcal/mol, ΔE 6 ± 1 kcal/mol
  C[C@@]1(Br)C[C@H]1C=N   barrier 73 ± 2 kcal/mol, ΔE 21 ± 1 kcal/mol

---

Reactions of C#CC=C=CCl.C#CCOCC
  C#CC#CC(Cl)/C=C/COCC   barrier 29 ± 1 kcal/mol, ΔE -42 ± 1 kcal/mol

---

Reactions of CC(=N)C[Si](C)(F)NO
  CN[Si](O)(F)CC(C)=N   barrier 53 ± 1 kcal/mol, ΔE -70 ± 1 kcal/mol
  C/C(N)=C/[Si](C)(F)NO   barrier 59 ± 1 kcal/mol, ΔE 0 ± 1 kcal/mol
  C[C@@H]1C[Si@@](C)(F)N(O)N1   barrier 78 ± 2 kcal/mol, ΔE 17 ± 1 kcal/mol
  C.C[Si](F)(CC#N)NO   barrier 99 ± 1 kcal/mol, ΔE 5 ± 1 kcal/mol
  CC#N.C[Si](C)(F)NO   barrier 99 ± 1 kcal/mol, ΔE 6 ± 1 kcal/mol

---

Reactions of CC(=N)N(C)/C(ON)=C(/C)N
  C/N=C(\ON)C(C)N.CC#N   barrier 51 ± 1 kcal/mol, ΔE 9 ± 1 kcal/mol